Isomers by computed energy, kcal/mol (gas phase, no zero-point energy; best shapes found; machine-learned potential, ±0.5 kcal/mol)

N#CCC(F)CBr  0.0
N#CCC(Br)CF  1.7
N#CC(CF)CBr  4.0